Calculated barriers (gas phase, no zero-point energy; machine-learned potential, ±0.02 eV)

reaction, barrier (eV)
CC(F)C(C)(C)OC(=O)F -> C=C(C)C(C)F.O=C(O)F | 1.83
CC(F)C(C)(C)OC(=O)F -> CC(C)=C(C)F.O=C(O)F | 1.94
CC(F)C(C)(C)OC(=O)F -> C=CC(C)(C)OC(=O)F.F | 2.71
CC(F)C(C)(C)OC(=O)F -> CC1OC(F)(F)OC1(C)C | 3.48
CC(F)C(C)(C)OC(=O)F -> CC(F)(F)C(C)(C)OC=O | 4.40
C/C=N/CC#CN -> C/C=[NH+]/CC#C[NH-] | 2.24
C/C=N/CC#CN -> C/C=N/C=C\[C]N | 2.60
CNC1(C)C=C1N -> CN/C(C)=C\[C]N | 0.89
CNC1(C)C=C1N -> CC1=CC1=N.CN | 1.83
CNC1(C)C=C1N -> C=N.CC1=C(N)C1 | 2.20
CNC1(C)C=C1N -> CNC1(N)C=C1C | 2.66